Loss of methanethiol, calculated (gas phase, electronic energies; products apart; closed-shell steps only; ±0.5 kcal/mol)

barrier, reaction energy in kcal/mol
CSC1NCCS1 → C1=NCCS1.CS: 44, 13
CSC(C)NN → C/C=N/N.CS: 48, 14
CSC(C)NN → C/C=N\N.CS: 48, 14
CS[C@](C)(N)[C@]1(Cl)C[C@@H]1Br → CC(=N)[C@]1(Cl)C[C@@H]1Br.CS: 49, 14
CS[C@H](O)[C@@H]1N[C@]1(C)F → CS.C[C@]1(F)N[C@H]1C=O: 50, 15
C=C=CC(OC)SC → C#C/C=C/OC.CS: 53, 19